Partners for C=Cc1ccc[nH]1: lowest computed barriers found (gas phase, electronic energies; relative to separate molecules; products in contact; closed-shell steps only; ±0.7 kcal/mol)

| partner | products | barrier (kcal/mol) | reaction energy (kcal/mol) |
|---|---|---|---|
| borane | BC1CC=C(C=C)N1 | 5.0 | -6.8 |
| nitrone | CN1CCC(c2ccc[nH]2)O1 | 13.6 | -30.9 |
| N,N-dimethylvinylamine | C=Cc1cccn1C(C)N(C)C | 24.4 | -17.4 |
| formonitrile oxide | C=C[C@@]12NC=C[C@@H]1C=NO2 | 18.1 | -23.4 |
| hydrogen bromide | C=CC1=[NH+]CC=C1.[Br-] | 12.6 | +1.5 |
| formic acid | CC(OC=O)c1ccc[nH]1 | 29.2 | -15.0 |
| phosphaethene | C=C[C@@]12C=C[C@@H](N1)PC2 | 12.2 | -8.7 |
| ethanol | CCOCCc1ccc[nH]1 | 57.0 | -13.0 |
| silane | C/C=C1/NC=CC1[SiH3] | 36.0 | -8.1 |
| hydrogen cyanide | C1=CC2N=CCC=C2N1 | 31.0 | -1.6 |
| methylamine | CNCCc1ccc[nH]1 | 50.4 | -18.1 |
| cyclopentadiene | C1=C[C@@H]2C[C@H]1C[C@H]2c1ccc[nH]1 | 19.4 | -24.1 |
| water | CC(O)c1ccc[nH]1 | 54.8 | -12.0 |